Computed barriers and reaction energies (electronic energies, gas phase; products apart)

Br/[CH:1]=C/[CH2:2][O:3]C=[CH2:4]>>Br[CH:1](C=[CH2:2])[CH2:4]C=[O:3]
broken C2–O3; formed C1–C4
barrier 1.41 ± 0.02 eV   energy change -0.77 ± 0.02 eV

C=[CH:4][O:3][CH2:2]/C=[CH:1]/Br>>Br[CH2:1]C=[CH2:2].C=[C:4]=[O:3]
broken C2–O3, C4–H5; formed C1–H5
barrier 2.31 ± 0.02 eV   energy change 0.14 ± 0.02 eV

Br/[CH:1]=[CH:2]/CO[CH:3]=[CH2:4]>>Br[C@H:1]1[C@@H:2]2CO[C@H:3]1[CH2:4]2
formed C1–C3, C2–C4
barrier 2.44 ± 0.09 eV   energy change -0.16 ± 0.02 eV

Br/C=[CH:1]/[CH2:2][O:3]C=[CH2:4]>>BrC=[C:1]=[CH2:2].C(=[O:3])[CH3:4]
broken C1–H5, C2–O3; formed C4–H5
barrier 2.56 ± 0.02 eV   energy change 0.79 ± 0.02 eV

C=C[O:3][CH2:2]/[CH:1]=C/Br>>BrC=[C:1]=[CH2:2].C=C[OH:3]
broken C1–H4, C2–O3; formed O3–H4
barrier 3.62 ± 0.02 eV   energy change 1.19 ± 0.02 eV